Easiest reactions found, calculated (electronic energies, gas phase; products apart, ions in contact; closed-shell steps only)

From CC[C@H]1N[C@@H]1C
- CCC(=N)CC: energy change -18 ± 1 kcal/mol   activation energy 64 ± 2 kcal/mol
- CCCC(C)=N: energy change -18 ± 1 kcal/mol   activation energy 64 ± 2 kcal/mol
- C/C=N/CCC: energy change -11 ± 1 kcal/mol   activation energy 69 ± 1 kcal/mol
- CC/C=N/CC: energy change -11 ± 1 kcal/mol   activation energy 69 ± 1 kcal/mol
- C=CC(N)CC: energy change -8 ± 1 kcal/mol   activation energy 70 ± 1 kcal/mol
- C/C=C\C(C)N: energy change -8 ± 1 kcal/mol   activation energy 72 ± 1 kcal/mol
- CC(N)C1CC1: energy change -2 ± 1 kcal/mol   activation energy 78 ± 2 kcal/mol
- C.CCC1C=N1: energy change 30 ± 1 kcal/mol   activation energy 101 ± 2 kcal/mol
From NC1COC[SiH2]1
- C1O[SiH2]1.C=CN: energy change 18 ± 1 kcal/mol   activation energy 59 ± 1 kcal/mol
- NC1C[OH+]C[SiH-]1: energy change 55 ± 1 kcal/mol   activation energy 72 ± 1 kcal/mol
- C=C(N)[SiH2]CO: energy change 0 ± 1 kcal/mol   activation energy 76 ± 1 kcal/mol
From O=C[C@H]1N[C@H]1c1ccncc1
- [O-]/C=C/[NH+]=C/c1ccncc1: energy change 4 ± 1 kcal/mol   activation energy 30 ± 1 kcal/mol
- C1=N[C@H]2C=C3[C@@H]4N[C@@H]4[C@H](O2)[C@H]13: energy change 51 ± 1 kcal/mol   activation energy 62 ± 1 kcal/mol
- N=C(C=O)Cc1ccncc1: energy change -17 ± 1 kcal/mol   activation energy 65 ± 2 kcal/mol
From O=C(O)[C@H]1N[C@@H]1CCl
- [O-]/C(O)=C/[NH+]=C/CCl: energy change 12 ± 1 kcal/mol   activation energy 43 ± 1 kcal/mol
- CCl.O=C(O)C1C=N1: energy change 34 ± 1 kcal/mol   activation energy 112 ± 1 kcal/mol
From CNC(Br)C(O)=C=C=O
- C/[NH+]=C/C(O)=C=C=O.[Br-]: energy change 5 ± 1 kcal/mol   activation energy 15 ± 1 kcal/mol
- CNC(Br)C(=O)C=C=O: energy change -21 ± 1 kcal/mol   activation energy 35 ± 1 kcal/mol
- CNC(Br)C(=O)C#CO: energy change 16 ± 1 kcal/mol   activation energy 51 ± 1 kcal/mol
From CCC(=C=N)C(C)NS
- C/C=N/S.CCC#CN: energy change 28 ± 1 kcal/mol   activation energy 50 ± 1 kcal/mol
- C=C.CC(C#CN)NS: energy change 40 ± 1 kcal/mol   activation energy 63 ± 1 kcal/mol
- C=CNS.CCC#CN: energy change 34 ± 1 kcal/mol   activation energy 66 ± 1 kcal/mol
- CC[C@H](C#N)[C@@H](C)NS: energy change -27 ± 1 kcal/mol   activation energy 66 ± 1 kcal/mol
- CCC1=C(N)N(S)C1C: energy change -2 ± 1 kcal/mol   activation energy 73 ± 1 kcal/mol
From BC(CC)CCl
- BCl.C=CCC: energy change -5 ± 1 kcal/mol   activation energy 16 ± 1 kcal/mol
- BC(=C)CC.Cl: energy change 13 ± 1 kcal/mol   activation energy 51 ± 1 kcal/mol
- BCC(Cl)CC: energy change -4 ± 1 kcal/mol   activation energy 57 ± 1 kcal/mol
From N#Cc1ccc([C@H]2N[C@H]2CF)cc1
- N#Cc1ccc([CH-]/[NH+]=C/CF)cc1: energy change 15 ± 1 kcal/mol   activation energy 43 ± 1 kcal/mol
- N#Cc1ccc([C-]2[NH2+]C2CF)cc1: energy change 46 ± 1 kcal/mol   activation energy 67 ± 1 kcal/mol
- FCC1C=N1.N#Cc1ccccc1: energy change 36 ± 1 kcal/mol   activation energy 115 ± 1 kcal/mol
From N#COC(=S)C(N)(Cl)CN
- Cl.N#COC(=S)C(=N)CN: energy change 17 ± 1 kcal/mol   activation energy 31 ± 1 kcal/mol
- NCC(N)(Cl)C(=S)N=C=O: energy change -27 ± 1 kcal/mol   activation energy 44 ± 1 kcal/mol
- N#CO[C@]1(S)NC[C@@]1(N)Cl: energy change 12 ± 1 kcal/mol   activation energy 49 ± 1 kcal/mol
- N=C1NC(Cl)(CN)C(=S)O1: energy change -28 ± 1 kcal/mol   activation energy 56 ± 1 kcal/mol
From OCOC1(Cl)CS1
- C=O.Cl.O=C1CS1: energy change 23 ± 1 kcal/mol   activation energy 26 ± 1 kcal/mol
- OCOC(=S)CCl: energy change -15 ± 1 kcal/mol   activation energy 44 ± 1 kcal/mol
- O=C(Cl)CSCO: energy change -22 ± 1 kcal/mol   activation energy 45 ± 1 kcal/mol
- Cl.OCOC1=CS1: energy change 50 ± 1 kcal/mol   activation energy 48 ± 1 kcal/mol
- C=O.OC1(Cl)CS1: energy change 15 ± 1 kcal/mol   activation energy 51 ± 1 kcal/mol
From C#CC(C)(O)CN=C
- C=NCC=C=C(C)O: energy change 0 ± 1 kcal/mol   activation energy 35 ± 1 kcal/mol
- C#CC(C)=O.C=NC: energy change 15 ± 1 kcal/mol   activation energy 52 ± 1 kcal/mol
- C#CC(=C)O.C=NC: energy change 25 ± 1 kcal/mol   activation energy 61 ± 1 kcal/mol
- C#C/C(C)=C/N=C.O: energy change 8 ± 1 kcal/mol   activation energy 69 ± 1 kcal/mol
- C=NCC(C)=C=CO: energy change 1 ± 1 kcal/mol   activation energy 69 ± 1 kcal/mol
- C#C/C(C)=C\N=C.O: energy change 9 ± 1 kcal/mol   activation energy 69 ± 1 kcal/mol
- C=NCC1(C)OC1=C: energy change 3 ± 1 kcal/mol   activation energy 80 ± 1 kcal/mol
- C#C.C=NCC(C)=O: energy change 15 ± 1 kcal/mol   activation energy 80 ± 1 kcal/mol
- C=C1CN=CC1(C)O: energy change -34 ± 1 kcal/mol   activation energy 93 ± 2 kcal/mol
From CCO/C=C(/P)CF
- C=C.O=CC(P)CF: energy change 14 ± 1 kcal/mol   activation energy 50 ± 1 kcal/mol
- CCO[C@H]1P[C@H]1CF: energy change 2 ± 1 kcal/mol   activation energy 56 ± 2 kcal/mol
- CCOCC(=P)CF: energy change 5 ± 1 kcal/mol   activation energy 59 ± 1 kcal/mol
- CCC(P)(C=O)CF: energy change -13 ± 1 kcal/mol   activation energy 77 ± 2 kcal/mol
- FC[C@H](P)[C@H]1CCO1: energy change 5 ± 1 kcal/mol   activation energy 96 ± 1 kcal/mol